Easiest reactions found, calculated (gas phase, no zero-point energy; relative to separate molecules; products apart, ions in contact; closed-shell steps only)

reaction, barrier, reaction energy (kcal/mol)
C=C1OCC=NOC1=C >> C=CN1CC(=O)C(=C)O1  44.0 ± 0.7  -13.7 ± 0.6
C=C1OCC=NOC1=C >> C#CC(=C)OC/C=N\O  77.6 ± 0.6  +15.7 ± 0.6
C=C1OCC=NOC1=C >> C1OC2=C3CN(O3)C1C2  77.9 ± 0.8  +63.5 ± 0.7
O=C1CC=NCS1 >> S=C1CC=NCO1  54.1 ± 0.5  +12.4 ± 0.5
O=C1CC=NCS1 >> O=C=C/C=N\CS  60.7 ± 0.5  +26.3 ± 0.5
O=C1CC=NCS1 >> OC1=CC=NCS1  64.2 ± 0.5  +9.9 ± 0.5
O=C1CC=NCS1 >> C=NC1CC(=S)O1  66.4 ± 0.5  +26.7 ± 0.5
O=C1CC=NCS1 >> O=CC/C=N\C=S  68.1 ± 0.5  +23.9 ± 0.5
O=C1CC=NCS1 >> O=C1C[C]NCS1  81.1 ± 0.5  +36.2 ± 0.5
C=C=C=CCO.CC/C=C(\F)Cl >> CC[C@H]1CC#C[C@@H](CO)[C@]1(F)Cl  35.0 ± 0.8  -18.0 ± 0.9
N[C@]1(S)C[C@@](O)(Cl)O1 >> [Cl-].[NH2+]=C(S)CC(=O)O  19.1 ± 0.6  +2.3 ± 0.6
N[C@]1(S)C[C@@](O)(Cl)O1 >> Cl.NC1(S)CC(=O)O1  24.5 ± 0.6  -3.1 ± 0.6
N[C@]1(S)C[C@@](O)(Cl)O1 >> NC(O)(S)CC(=O)Cl  45.2 ± 0.6  -15.6 ± 0.6
N[C@]1(S)C[C@@](O)(Cl)O1 >> C=C(O)Cl.NC(=O)S  53.1 ± 0.6  -0.6 ± 0.6
C=C=CC(=O)C(C)C >> C#C/C=C(\O)C(C)C  42.7 ± 0.3  +4.6 ± 0.3
C=C=CC(=O)C(C)C >> C=C=C=C(O)C(C)C  62.2 ± 0.4  +16.9 ± 0.3
C=C=CC(=O)C(C)C >> C=C=CC(O)=C(C)C  70.7 ± 0.3  +7.2 ± 0.3
CC(S)C(=S)/C=C/O >> C[C@H]1S[C@]1(S)/C=C/O  31.9 ± 0.6  +5.9 ± 0.6
CC(S)C(=S)/C=C/O >> CC(S)C(S)=C=CO  59.6 ± 0.6  +21.4 ± 0.6
CC(S)C(=S)/C=C/O >> CC=S.OCC=C=S  62.4 ± 0.6  +35.7 ± 0.6
CC(S)C(=S)/C=C/O >> C[C@H]1S[C@@H](CO)C1=S  66.3 ± 0.6  +2.8 ± 0.6
C/C(=C\C=C\F)CNCF >> C[C@]1(CNCF)C=C[C@@H]1F  43.2 ± 0.7  +9.3 ± 0.7
C/C(=C\C=C\F)CNCF >> C=NC/C(C)=C/C=C/F.F  45.1 ± 0.7  +15.3 ± 0.7
C/C(=C\C=C\F)CNCF >> FCNC[C@H]1C=C[C@@H](F)C1  74.9 ± 0.7  -14.1 ± 0.7
C/C(=C\C=C\F)CNCF >> C#C/C=C(\C)CNCF.F  80.4 ± 0.7  +24.0 ± 0.7
CCC(F)S/C=C\N >> C/C=C\F.NCC=S  56.7 ± 0.6  +32.2 ± 0.6
CCC(F)S/C=C\N >> C/C=C/F.NCC=S  57.0 ± 0.6  +32.8 ± 0.6
CCC(F)S/C=C\N >> CCCF.N=CC=S  65.2 ± 0.6  +25.5 ± 0.6
CCC(F)S/C=C\N >> C/C=C/F.N/C=C\S  75.0 ± 2.1  +26.1 ± 0.6
CCC(F)S/C=C\N >> CCC=S.N/C=C\F  82.9 ± 2.1  +28.4 ± 0.6
CCC(F)S/C=C\N >> CCC(F)SCC=N  83.4 ± 0.6  +2.7 ± 0.6
CCC(F)S/C=C\N >> CC(F)CS/C=C\N  95.9 ± 0.6  -0.4 ± 0.6
C[C@H]1C=NO[C@@H](F)C(Cl)=N1 >> C[C@H]1[C@H]2NOC(F)=C(Cl)N12  62.1 ± 0.7  +29.0 ± 0.7
C[C@H]1C=NO[C@@H](F)C(Cl)=N1 >> C[C@@H]1N=C(Cl)[C@H](F)OC1=N  71.0 ± 0.7  -43.5 ± 0.7
C[C@H]1C=NO[C@@H](F)C(Cl)=N1 >> CC(=C/N=O)/N=C(/Cl)CF  82.8 ± 2.1  +16.6 ± 0.7
CC[C@H](F)[C@@]1(O)N=C[C@@H]1O >> CCC(F)/C(O)=N/C=C/O  34.7 ± 0.7  -15.5 ± 0.7
CC[C@H](F)[C@@]1(O)N=C[C@@H]1O >> CC[C@H](F)C(=O)[C@@H](O)C=N  53.1 ± 0.7  -17.2 ± 0.7
CC[C@H](F)[C@@]1(O)N=C[C@@H]1O >> CC[C@H](F)C1=N[C@H](O)[C@@H]1O  63.4 ± 0.7  +0.7 ± 0.7
CC[C@H](F)[C@@]1(O)N=C[C@@H]1O >> [C-]#[N+][C@@](O)(CO)[C@@H](F)CC  70.8 ± 0.7  -2.6 ± 0.7
CN/C(C)=C\OC(C)=S >> C/N=C(\C)C(O)C(C)=S  28.9 ± 0.6  -1.1 ± 0.6
CN/C(C)=C\OC(C)=S >> C=C(S)OC/C(C)=N/C  49.7 ± 0.6  +14.0 ± 0.6
CN/C(C)=C\OC(C)=S >> C/N=C(\C)C=O.CC=S  60.2 ± 2.1  +17.7 ± 0.6
C=C1CC=C2OC(=O)CC12 >> O=C1C[C@]23C[C@H]2CC=C3O1  70.0 ± 2.1  +6.6 ± 0.4
C=C1CC=C2OC(=O)CC12 >> C=C1CC=C(O)C1C=C=O  73.7 ± 0.5  +23.4 ± 0.4
C=C1CC=C2OC(=O)CC12 >> C=C1C[C@H]2[C@@H]3OC(=O)C[C@]123  75.5 ± 2.0  +27.1 ± 0.4
C=C1CC=C2OC(=O)CC12 >> C=C1CCC(=O)C1C=C=O  79.2 ± 0.4  +13.5 ± 0.4
C=C1CC=C2OC(=O)CC12 >> C=C1CC=C(O)C12CC2=O  106.3 ± 0.4  +41.4 ± 0.4